Computed reactions, easiest found (electronic energies, gas phase; reactants and products apart; from a machine-learned potential)

product, barrier, reaction energy (kcal/mol)

Start: N/C=C(\C=O)N=C=O
N=C/C(=C\O)N=C=O	10.3 ± 0.6	6.4 ± 0.6
NC1C(=O)N=C1C=O	52.1 ± 0.6	34.3 ± 0.6
N#CO.NC#CC=O	86.4 ± 0.6	67.7 ± 0.6

Start: CCO.OCCN=C=S
CCOC(=S)NCCO	34.2 ± 0.6	-20.3 ± 0.6
CCO/C(S)=N\CCO	35.9 ± 0.6	-0.8 ± 0.6
CCOCCN=C=S.O	78.1 ± 0.7	-4.5 ± 0.6
OCCNCCO.[C-]#[S+]	83.0 ± 0.6	46.1 ± 0.6

Start: C#CCCN=C=S.c1cc[nH]c1
C#CCCNC(=S)n1cccc1	47.7 ± 0.8	-16.5 ± 0.8
C#CC/C=N\C(=S)C1C=CNC1	50.4 ± 0.8	16.2 ± 0.8
C=C(CCN=C=S)C1C=CN=C1	52.2 ± 0.8	-19.1 ± 0.8
S=C=NCC/C=C/C1C=CN=C1	53.7 ± 0.8	-20.8 ± 0.8
C=C(CCN=C=S)n1cccc1	55.1 ± 0.8	-35.1 ± 0.8

Start: C=C(C)CN=C=S.c1cc[nH]c1
C=C(C)/C=N\C(=S)C1CC=CN1	41.2 ± 0.8	10.0 ± 0.8
CC(CN=C=S)Cc1ccc[nH]1	96.3 ± 0.9	-25.6 ± 0.8

Start: C=C=CCC(F)(Br)C(C)(C)C
Br.C=C=C/C=C(\F)C(C)(C)C	44.3 ± 0.8	15.0 ± 0.8
C=C(C)C.C=C=CCC(F)Br	104.6 ± 0.8	25.3 ± 0.8
C=C=CCC(F)(Br)CC(C)C	129.4 ± 0.8	-0.4 ± 0.8

Start: Br.FC(F)CN=C=S
FC(F)C/N=C(/S)Br	22.5 ± 0.6	-2.0 ± 0.6
F.FC(Br)CN=C=S	50.6 ± 0.6	0.6 ± 0.6
FC(F)CBr.N=C=S	62.0 ± 0.6	-0.5 ± 0.6

Start: BO.FC(F)CN=C=S
FC(F)CN1[BH2-][OH+]C1=S	12.7 ± 0.6	6.2 ± 0.6
OBS/C=N\CC(F)F	25.3 ± 0.7	-29.5 ± 0.6
BO/C(S)=N/CC(F)F	41.2 ± 0.6	0.6 ± 0.6

Start: C=[N+]=[N-].CN=C=S
C/N=C1\CN=NS1	17.4 ± 0.5	-14.5 ± 0.5
C/N=C1\N=NCS1	22.0 ± 0.5	-18.2 ± 0.5
CN1CN=NC1=S	30.7 ± 0.5	-25.4 ± 0.5
C[N+](=C=S)CN=[N-]	36.6 ± 2.1	23.9 ± 2.1
C=[N+]1NCN=C1[S-]	48.9 ± 0.6	-1.8 ± 0.5

Start: C=CC=C.CP(C)CN=C=S
C=CCCC(=S)/N=C\P(C)C	41.1 ± 0.8	-4.6 ± 0.8
C=C[C@@H](C)[C@H](N=C=S)P(C)C	81.1 ± 0.8	-21.8 ± 0.8

Start: C=[N+](C)[O-].S=C=NCBr
CN1CS/C(=N/CBr)O1	8.3 ± 0.6	-20.4 ± 0.7
CN(CBr)OCN=C=S	36.1 ± 0.6	-20.7 ± 0.6
BrC/N=C1\OS1.C=NC	36.6 ± 0.9	13.2 ± 0.6
CN(CN=C=S)OCBr	61.6 ± 0.7	-14.6 ± 0.6

Start: C#CSC(C)N=C
C/C=N/CC=C=S	18.6 ± 0.5	-17.5 ± 0.5
C=C=S.C=CN=C	41.6 ± 0.5	8.8 ± 0.5
C/C=N/CC1=CS1	43.5 ± 0.5	10.7 ± 0.5

Start: N#CP(C=C=O)CCl.N=C/C(O)=C/S
N#CP(CCl)[C@@H](C=O)[C@@](O)(C=N)C=S	45.4 ± 1.0	-10.7 ± 1.0